Loss of fluoromethane: 6 computed examples (gas phase, no zero-point energy; closed-shell steps only; from a machine-learned potential)

(barrier; eV)
C/C=C/C(C)(N)CF | C/C=C/C(C)=N.CF | 3.20 ± 0.09
CC(C)(Cl)C(C)(C)CF | C=C(C)C(C)(C)Cl.CF | 4.46 ± 0.03
C/C=N/[Si](C)(CF)CCCO | C=[Si](CCCO)/N=C/C.CF | 4.14 ± 0.03
COC(C)(F)C(=O)/C=C\CS | CC(=O)C(=O)/C=C\CS.CF | 3.54 ± 0.04
C=C(PC)C(F)(CC)OC | C=C(PC)C(=O)CC.CF | 3.36 ± 0.03
COC(F)(C#N)C(=O)Br | CF.N#CC(=O)C(=O)Br | 3.25 ± 0.03